Easiest reactions found, calculated (gas phase, electronic energies)

Reactant: CC[C@@H]1N2C[C@@]12Cl
Product: C=N/C(Cl)=C/CC
Barrier: 36.1 ± 0.5 kcal/mol
Reaction energy: -27.4 ± 0.5 kcal/mol

Reactant: CC[C@@H]1N2C[C@@]12Cl
Product: C=C(Cl)/N=C\CC
Barrier: 40.7 ± 0.5 kcal/mol
Reaction energy: -24.9 ± 0.5 kcal/mol

Reactant: CC[C@@H]1N2C[C@@]12Cl
Product: CCC(Cl)C1=NC1
Barrier: 53.2 ± 2.1 kcal/mol
Reaction energy: -9.0 ± 0.5 kcal/mol

Reactant: CC[C@@H]1N2C[C@@]12Cl
Product: CCC1N=C1CCl
Barrier: 57.7 ± 2.1 kcal/mol
Reaction energy: -8.6 ± 0.5 kcal/mol

Reactant: CC[C@@H]1N2C[C@@]12Cl
Product: C/C=C/C1(Cl)CN1
Barrier: 70.5 ± 0.5 kcal/mol
Reaction energy: -14.4 ± 0.5 kcal/mol